Isomers, calculated energies in kJ/mol (gas phase, electronic energies; best shapes found; machine-learned potential, ±3 kJ/mol)

isomer,energy
C/N=C\C#CCO,0
C=NC=C=CCO,3
OCC1=C=CNC1,65

isomer,energy
CC(Cl)/C=C1\COC1=O,0
C/C=C/C(=C=O)OCCl,143
C/C=C/C(=C=O)COCl,225
CC1C=C(COCl)C1=O,234
C=CC1C(O)=C1COCl,406